[1,2] shift of a group, calculated (gas phase, no zero-point energy; closed-shell steps only; machine-learned potential)

barrier, reaction energy in kcal/mol
O=N[C@@H]1O[C@@H](Cl)P1 | [O-][N+]1=COC(Cl)P1 | 23.4 ± 0.5 | -17.4 ± 0.5
CC(C)=C1CON1S | CC(C)=C1CO[SH]=N1 | 26.6 ± 2.1 | -21.3 ± 0.6
O=N[C@@H]1O[C@@H](Cl)P1 | O=NC1OC=[PH]1Cl | 39.7 ± 0.6 | 24.3 ± 0.5
CS[C@H]1[C@@H]2CC[C@H]1NO2 | CSC1C2CCC1[NH+]2[O-] | 48.9 ± 2.1 | 29.4 ± 0.6
CCC(C)N=S | CC/C=[N+](\C)[S-] | 57.1 ± 2.0 | -3.7 ± 2.0
C[C@@H]1N[C@@]2(C)OCNS[C@@]12C | CC1NC2(C)OC[NH+]([S-])C12C | 67.1 ± 2.1 | 13.1 ± 0.8